Calculated reactions, lowest barriers found (electronic energies, gas phase; products apart; ±0.02 eV)

Reactions of CCCCC(C)=C=S

| product | barrier (eV) | reaction energy (eV) | kind |
|---|---|---|---|
| CC1=C(S)C(C)CC1 | 2.04 | -0.95 |  |
| C=CCC.CC#CS | 2.46 | +1.62 |  |